Easiest reactions found, calculated (gas phase, no zero-point energy; reactants and products apart; closed-shell steps only)

From CC(N)(S)CCO
  CC([NH3+])([S-])CCO   barrier 32.7 ± 0.5 kcal/mol, reaction energy 15.1 ± 0.5 kcal/mol  ([1,3] hydrogen shift)
  CC(=N)CCO.S   barrier 38.2 ± 0.5 kcal/mol, reaction energy 11.4 ± 0.5 kcal/mol  (loss of hydrogen sulfide)
  C=CC(C)(N)S.O   barrier 72.8 ± 0.5 kcal/mol, reaction energy 12.5 ± 0.5 kcal/mol  (loss of water)
  C/C(S)=C\CO.N   barrier 73.6 ± 0.5 kcal/mol, reaction energy 17.9 ± 0.5 kcal/mol  (loss of ammonia)
  CC(N)=S.CCO   barrier 74.1 ± 0.5 kcal/mol, reaction energy 5.3 ± 0.5 kcal/mol  (loss of ethanol)
  C=C(S)CCO.N   barrier 74.7 ± 0.5 kcal/mol, reaction energy 17.0 ± 0.5 kcal/mol  (loss of ammonia)
  CC(N)(CO)CS   barrier 76.5 ± 0.5 kcal/mol, reaction energy 0.1 ± 0.5 kcal/mol

From CC1=C(F)BCC1
  B/C(F)=C(/C)C=C   barrier 57.9 ± 0.5 kcal/mol, reaction energy 26.6 ± 0.5 kcal/mol

From [BH3-][O+]1CC1C=O
  BOCCC=O   barrier 40.9 ± 0.4 kcal/mol, reaction energy -63.8 ± 0.4 kcal/mol
  BOC(C)C=O   barrier 41.1 ± 0.5 kcal/mol, reaction energy -64.8 ± 0.4 kcal/mol

From C[C@H]1C(=S)[C@H]1F.C[C@@H]1C[C@@H](S)S1
  C[C@@H](S[C@@H]1C[C@@H](C)S1)[C@H](F)C=S   barrier 35.9 ± 2.2 kcal/mol, reaction energy -42.2 ± 0.8 kcal/mol
  C[C@@H]1C[C@@H](SC(=S)[C@H](C)CF)S1   barrier 50.6 ± 0.8 kcal/mol, reaction energy -55.3 ± 0.8 kcal/mol

From ON1COCN1.S=C(Br)N1CN1
  Br.S=C(ON1COCN1)N1CN1   barrier 34.0 ± 0.9 kcal/mol, reaction energy -6.7 ± 0.9 kcal/mol

From C/C(F)=C(\F)Br.CN/C=C(\C)S
  CN[C@H](C(C)=S)[C@@](C)(F)[C@@H](F)Br   barrier 28.9 ± 0.8 kcal/mol, reaction energy -29.7 ± 0.8 kcal/mol  (addition)
  C/C(S)=C\[NH+](C)C(C)(F)[C-](F)Br   barrier 39.4 ± 0.9 kcal/mol, reaction energy 31.0 ± 0.8 kcal/mol  (addition)